Computed reactant, transition state and product (gas phase, no zero-point energy; ±0.4 kcal/mol)

C/C=C(\O)C(C)(C)C=O → CC(C)=CO.CC=C=O

Reactant (Å):
C -1.432 -2.637 0.291
C -0.742 -1.347 0.599
C -0.309 -0.492 -0.332
O -0.469 -0.791 -1.658
C 0.414 0.815 -0.049
C 1.795 0.799 -0.716
C 0.552 1.114 1.436
C -0.444 1.893 -0.694
O -0.557 2.017 -1.894
H -1.540 -2.774 -0.781
H -2.424 -2.662 0.744
H -0.875 -3.484 0.692
H -0.565 -1.101 1.635
H -0.420 0.028 -2.168
H 1.718 0.663 -1.791
H 2.316 1.738 -0.527
H 2.385 -0.017 -0.304
H 1.176 0.368 1.922
H 1.024 2.087 1.571
H -0.417 1.133 1.935
H -1.006 2.552 -0.010

Transition state (Å), 37.0 kcal/mol above it:
C -1.579 -2.537 0.407
C -0.998 -1.156 0.509
C -0.436 -0.576 -0.567
O -0.316 -0.754 -1.779
C 0.606 0.939 -0.016
C 1.889 0.711 -0.775
C 0.770 1.061 1.476
C -0.455 1.635 -0.582
O -0.663 1.732 -1.877
H -1.671 -2.835 -0.635
H -2.570 -2.567 0.862
H -0.961 -3.276 0.920
H -0.960 -0.667 1.466
H -0.390 0.845 -2.258
H 1.731 0.625 -1.845
H 2.562 1.549 -0.585
H 2.372 -0.201 -0.427
H 1.190 0.148 1.895
H 1.458 1.879 1.695
H -0.173 1.271 1.977
H -1.225 2.078 0.042

Product (Å), at 22.7 kcal/mol:
C -1.620 -3.030 0.466
C -1.074 -1.660 0.159
C -0.632 -1.327 -1.031
O -0.235 -1.056 -2.094
C 0.697 1.439 0.095
C 1.848 0.969 -0.742
C 0.901 1.399 1.580
C -0.463 1.876 -0.403
O -0.833 1.949 -1.714
H -1.590 -3.671 -0.412
H -2.654 -2.967 0.800
H -1.040 -3.512 1.251
H -1.044 -0.879 0.903
H -0.214 1.446 -2.248
H 1.696 1.109 -1.811
H 2.753 1.515 -0.467
H 2.048 -0.091 -0.576
H 1.075 0.377 1.924
H 1.776 1.985 1.868
H 0.037 1.794 2.114
H -1.251 2.238 0.243

Bond lengths, start to saddle to product (Å; atoms in order): C3–C5 1.52, 1.92, 3.27; O4–H14 0.97, 1.67, 2.51; O9–H14 2.01, 1.00, 0.96